Calculated reactions, lowest barriers found (gas phase, no zero-point energy; products apart; closed-shell steps only; machine-learned potential)

reaction, barrier, reaction energy (kcal/mol)
C=CC/C(Br)=N\N -> C[C@H]1C[C@@]1(Br)N=N | 40.8 ± 0.5 | +10.8 ± 0.5
C=CC/C(Br)=N\N -> CC1CC(Br)=NN1 | 55.6 ± 0.5 | -17.2 ± 0.5
C=CC/C(Br)=N\N -> N=NC1(Br)CCC1 | 59.2 ± 2.1 | +7.4 ± 0.5
C=CC/C(Br)=N\N -> C=CCN.N#CBr | 71.7 ± 2.1 | +3.9 ± 0.5
C=CC/C(Br)=N\N -> C#C.C=C(Br)NN | 79.4 ± 0.5 | +47.7 ± 0.5
C=C(C)/C(=N\C[SiH3])SC -> C=N/C(SC)=C(/C)C[SiH3] | 34.4 ± 0.6 | +0.5 ± 0.6
C=C(C)/C(=N\C[SiH3])SC -> CSC(=C(C)C)N1C[SiH2]1 | 51.9 ± 0.6 | +7.0 ± 0.6
C=C(C)/C(=N\C[SiH3])SC -> C=C(C)/C(=N/[SiH2]C)SC | 74.2 ± 0.7 | -27.6 ± 0.6
C=C1NN1C(=O)CN -> N=C1CN1C(=O)CN | 25.1 ± 2.1 | -25.5 ± 0.6
C=C1NN1C(=O)CN -> NCC(=O)/N=C1\CN1 | 27.4 ± 2.1 | -22.4 ± 0.6
C=C1NN1C(=O)CN -> C=C=[NH+]/N=C(\[O-])CN | 36.2 ± 0.6 | +2.8 ± 0.6
C=C1NN1C(=O)CN -> C=C=[NH+]/N=C(/[O-])CN | 44.7 ± 0.6 | +13.0 ± 0.6
C=C1NN1C(=O)CN -> C=C1[N-][NH+]1C(=O)CN | 48.7 ± 0.6 | +16.0 ± 0.6
CCC1(OC#N)OCC1=O -> C/C=C1/OCC1=O.N=C=O | 26.6 ± 0.7 | -7.4 ± 0.7
CCC1(OC#N)OCC1=O -> C/C=C1/OCC1=O.N#CO | 42.8 ± 0.7 | +17.2 ± 0.7
CCC1(OC#N)OCC1=O -> CCC(=O)C(=O)CN=C=O | 52.2 ± 0.7 | -42.7 ± 0.7
CCC1(OC#N)OCC1=O -> CCC(=O)C(=O)COC#N | 58.2 ± 0.7 | -12.6 ± 0.7
CCC1(OC#N)OCC1=O -> C=O.CCC1(OC#N)[C]O1 | 88.5 ± 0.8 | +77.9 ± 0.7
CCCC(C)(C)C(C)SC -> C=CC(C)(C)CCC.CS | 69.4 ± 0.7 | +22.6 ± 0.7
CCCC(C)(C)C(C)SC -> CCCC(C)(SC)C(C)C | 92.8 ± 0.7 | +0.2 ± 0.7
CCCC(C)(C)C(C)SC -> CCC=C(C)C.CCSC | 105.8 ± 0.7 | +21.1 ± 0.7
CN[C@H]1CC[C@@](Br)(C=O)O1 -> CN1[C@H]2CC[C@](Br)(O2)[C@H]1O | 36.7 ± 0.7 | +0.1 ± 0.7
CN[C@H]1CC[C@@](Br)(C=O)O1 -> C/N=C\CCC(O)(Br)C=O | 49.8 ± 0.7 | +8.6 ± 0.7
OC1CP1C(=S)Cl -> O/C=C/P=C(\S)Cl | 28.3 ± 0.5 | +1.8 ± 0.5
OC1CP1C(=S)Cl -> OC(Cl)CP=C=S | 29.5 ± 0.6 | -4.7 ± 0.5
OC1CP1C(=S)Cl -> O=CCPC(=S)Cl | 31.3 ± 0.5 | -7.2 ± 0.5
OC1CP1C(=S)Cl -> O=CC/P=C(/S)Cl | 31.9 ± 0.6 | -2.7 ± 0.5
OC1CP1C(=S)Cl -> S[C@]1(Cl)O[C@@H]2CP21 | 50.3 ± 0.5 | +12.0 ± 0.5
OC1CP1C(=S)Cl -> CP(C=O)C(=S)Cl | 79.8 ± 0.5 | -10.2 ± 0.5
C=C1CC(C(C)=S)S1 -> CC1=CCC(=S)CS1 | 30.1 ± 0.6 | -17.5 ± 0.6
C=C1CC(C(C)=S)S1 -> C=C1C/C(=C(/C)S)S1 | 58.5 ± 0.6 | +0.7 ± 0.6